Calculated barriers (electronic energies, gas phase; ±0.6 kcal/mol)

C=C(C)O/N=C(\N)Br
- C=C(C)O.N=C=NBr: Ea = 45 kcal/mol